Lowest calculated barriers found (gas phase, no zero-point energy; reactants and products apart; closed-shell steps only; from a machine-learned potential)

C=C1NN1CC.CC(F)N1C=N1
→ CCN1N=C1C[C@H]1NN1[C@H](C)F: activation energy 24.7 ± 0.9 kcal/mol; ΔE = -37.3 ± 0.8 kcal/mol

C/C=C(\C)C(=S)CC(C)(C)C
→ CC/C(C)=C1/SC1C(C)(C)C: activation energy 58.2 ± 2.2 kcal/mol; ΔE = +5.3 ± 0.8 kcal/mol
→ CC/C(C)=C1/CC(C)(C)CS1: activation energy 74.8 ± 2.1 kcal/mol; ΔE = -16.3 ± 0.8 kcal/mol

COC(N)=C=C(C)CBr
→ COC(=N)/C=C(/C)CBr: activation energy 45.1 ± 0.6 kcal/mol; ΔE = -25.7 ± 0.6 kcal/mol
→ C=O.CC(C#CN)CBr: activation energy 53.5 ± 0.6 kcal/mol; ΔE = +19.3 ± 0.6 kcal/mol
→ C/C(CBr)=C(\C)C(N)=O: activation energy 54.9 ± 0.6 kcal/mol; ΔE = -49.3 ± 0.6 kcal/mol
→ CC(=C=C=N)CBr.CO: activation energy 61.5 ± 0.6 kcal/mol; ΔE = +24.8 ± 0.6 kcal/mol
→ C.COC(=N)C#CCBr: activation energy 76.1 ± 0.6 kcal/mol; ΔE = +12.7 ± 0.6 kcal/mol

C/C=C/C(O)=C\C
→ C[C@H]1C(O)=C[C@H]1C: activation energy 45.7 ± 0.3 kcal/mol; ΔE = +9.1 ± 0.3 kcal/mol
→ C/C=C/C1(O)CC1: activation energy 75.5 ± 0.3 kcal/mol; ΔE = +13.1 ± 0.3 kcal/mol

C=C=C(C)C=C1CC1
→ C=C1C=C(C)C(=C)C1: activation energy 39.3 ± 0.3 kcal/mol; ΔE = -53.6 ± 0.3 kcal/mol
→ CC1=C(C)C1C1=CC1: activation energy 62.5 ± 0.3 kcal/mol; ΔE = +28.7 ± 0.3 kcal/mol

C=CCC1NS1.CC1C=C1[C]N
→ CC1=C[C@]1([C]N)[C@@H](C)C[C@H]1NS1: activation energy 30.8 ± 0.9 kcal/mol; ΔE = -29.4 ± 0.8 kcal/mol